Computed reactions, easiest found (gas phase, no zero-point energy; products apart; from a machine-learned potential)

CC/C=C/C=[OH+]
- [OH2+]/C=C\C1CC1: Ea = 180 ± 1 kJ/mol   ΔE = 156 ± 1 kJ/mol
- CCC1C=C[OH+]1: Ea = 193 ± 1 kJ/mol   ΔE = 150 ± 1 kJ/mol  (ring closure (ring of 4))

C[Si](C)(C)/C=C/C=[OH+]
- C[Si](C)(C)C1C=C[OH+]1: Ea = 169 ± 2 kJ/mol   ΔE = 141 ± 2 kJ/mol  (ring closure (ring of 4))

CC(=O)PCc1ccc(Cl)cc1
- C/C(O)=P\Cc1ccc(Cl)cc1: Ea = 211 ± 4 kJ/mol   ΔE = 37 ± 4 kJ/mol  ([1,3] hydrogen shift)
- C=PC(C)=O.Clc1ccccc1: Ea = 275 ± 9 kJ/mol   ΔE = 114 ± 4 kJ/mol
- C.O=C=PCc1ccc(Cl)cc1: Ea = 316 ± 4 kJ/mol   ΔE = 53 ± 4 kJ/mol  (loss of methane)
- CC(=O)P1CC2=CCC(Cl)=CC21: Ea = 318 ± 4 kJ/mol   ΔE = 117 ± 4 kJ/mol

CC(=O)OCPC(=O)O
- C=P.CC(=O)O.O=C=O: Ea = 182 ± 3 kJ/mol   ΔE = 32 ± 3 kJ/mol
- CC(=O)OCP.O=C=O: Ea = 211 ± 3 kJ/mol   ΔE = -23 ± 3 kJ/mol  (loss of carbon dioxide)
- CC(=O)OCP=C(O)O: Ea = 236 ± 3 kJ/mol   ΔE = 89 ± 3 kJ/mol  ([1,3] hydrogen shift)
- C=PC(=O)O.CC(=O)O: Ea = 242 ± 3 kJ/mol   ΔE = 57 ± 3 kJ/mol  (loss of acetic acid)
- CC(=O)OCP=C=O.O: Ea = 265 ± 3 kJ/mol   ΔE = 91 ± 3 kJ/mol  (loss of water)
- CC(=O)OCP1OC1O: Ea = 358 ± 9 kJ/mol   ΔE = 95 ± 3 kJ/mol

CPOC(F)(F)F
- CPF.O=C(F)F: Ea = 197 ± 2 kJ/mol   ΔE = 18 ± 2 kJ/mol
- C=P.OC(F)(F)F: Ea = 266 ± 2 kJ/mol   ΔE = 139 ± 2 kJ/mol

COCPBr
- C=PBr.CO: Ea = 202 ± 2 kJ/mol   ΔE = 40 ± 1 kJ/mol  (loss of methanol)
- COC(P)Br: Ea = 235 ± 2 kJ/mol   ΔE = 61 ± 1 kJ/mol
- Br.COC=P: Ea = 253 ± 2 kJ/mol   ΔE = 118 ± 2 kJ/mol  (loss of hydrogen bromide)
- C=P.COBr: Ea = 377 ± 8 kJ/mol   ΔE = 271 ± 1 kJ/mol
- CO/C=P/Br.[H][H]: Ea = 391 ± 2 kJ/mol   ΔE = 109 ± 1 kJ/mol  (loss of hydrogen)